Computed reactions, easiest found (gas phase, electronic energies; relative to separate molecules; ±0.5 kcal/mol)

# O=C=Cc1ccccc1.c1ccoc1
* O=C1C=C2C=CC=C[C@@H]2[C@@H]2OC=C[C@H]12, ΔE -4.9 kcal/mol; barrier 38.6 kcal/mol
* O=C=CC1=C[C@@H]2[C@H](C=C1)[C@@H]1C=C[C@H]2O1, ΔE 19.9 kcal/mol; barrier 42.2 kcal/mol
* O=C=C=C1C=CC=C[C@@H]1[C@H]1CC=CO1, ΔE 32.2 kcal/mol; barrier 57.8 kcal/mol
* O=C=CC1=CCC=CC1c1ccoc1, ΔE 8.8 kcal/mol; barrier 65.8 kcal/mol
* C#CC(C=O)C(=O)Cc1ccccc1, ΔE 9.6 kcal/mol; barrier 79.1 kcal/mol
# O=C=COc1ccccc1.c1ccoc1
* O=C=CO[C@]12C=C[C@H](C=C1)[C@@H]1C=CO[C@@H]12, ΔE 17.0 kcal/mol; barrier 42.9 kcal/mol
# O=C=CC1CCC1.c1ccoc1
* O=C1[C@@H]2C=C[C@@H](O2)[C@H]1C1CCC1, ΔE -14.9 kcal/mol; barrier 33.3 kcal/mol
* O/C(=C/C1CCC1)c1ccoc1, ΔE -18.0 kcal/mol; barrier 61.4 kcal/mol
* O=C=C[C@H]1C[C@@H]([C@@H]2C=CCO2)C1, ΔE -5.5 kcal/mol; barrier 70.1 kcal/mol
# COC(=O)C=C=O.c1ccoc1
* COC(=O)[C@@H]1C(=O)[C@H]2C=C[C@@H]1O2, ΔE -7.3 kcal/mol; barrier 31.8 kcal/mol
* CO[C@@H]1C=CO[C@@H]1C(=O)C=C=O, ΔE 10.9 kcal/mol; barrier 38.5 kcal/mol
* COC(=O)C#COC1C=COC1, ΔE 37.6 kcal/mol; barrier 53.0 kcal/mol
* COC(=O)C(=C=O)C1CC=CO1, ΔE -6.9 kcal/mol; barrier 63.6 kcal/mol